Computed reactions and their energies (electronic energies, gas phase; products apart; machine-learned potential, ±0.7 kcal/mol)

reaction, reaction energy (kcal/mol)
N=C[C@]1(C(=O)Cl)C[C@@H](O)C1>>Cl.N=C[C@]12C[C@H](C1)OC2=O,7.9
N=C[C@]1(C(=O)Cl)C[C@@H](O)C1>>C#N.OC(Cl)=C1CC(O)C1,29.5
N=C[C@]1(C(=O)Cl)C[C@@H](O)C1>>N=C[C@]12C[C@H](C1)O[C@@]2(O)Cl,9.4
N=C[C@]1(C(=O)Cl)C[C@@H](O)C1>>O[C@@]1(Cl)N=C[C@]12C[C@H](O)C2,21.9
N=C[C@]1(C(=O)Cl)C[C@@H](O)C1>>N=CC1(C(=O)Cl)C=CC1.O,20.3
N=C[C@]1(C(=O)Cl)C[C@@H](O)C1>>CC(C=N)(CC=O)C(=O)Cl,-12.2